Calculated reactions and barriers (electronic energies, gas phase; from a machine-learned potential, ±3 kJ/mol)

COP(=O)(OP(O)(O)=[O:2])[OH:1] → COP(=O)(O[P+](O)(O)[OH:2])[O-:1] ([1,5] hydrogen shift): broken O1–H3; formed O2–H3; Ea = 47 kJ/mol, energy change 46 kJ/mol

C=[C:1]1C(O)=C(CN)[CH:2]1C → C=[C:1]=C(O)/C(CN)=[CH:2]/C (ring opening): broken C1–C2; Ea = 175 kJ/mol, energy change 51 kJ/mol

C=[C:1]1C(C)C(CN)=[C:2]1[OH:3] → C=[CH:1]C(C)C(CN)=[C:2]=[O:3] (rearrangement): broken C1–C2, O3–H4; formed C1–H4; Ea = 343 kJ/mol, energy change -18 kJ/mol

C[CH:2]1C(CN)=C(O)C1=[CH2:1] → C[C:2]1=C(CN)C(O)=C1[CH3:1] ([1,5] hydrogen shift): broken C2–H3; formed C1–H3; Ea = 374 kJ/mol, energy change 146 kJ/mol